Calculated barriers (gas phase, electronic energies; closed-shell steps only; machine-learned potential)

C=C=C1SC1C(=O)N/C=C/C
1. C=C1S/C1=C/C(=O)N/C=C/C; activation energy 38 ± 2 kcal/mol  ([1,3] shift of a group)
2. C=C=C1SC1C(=O)/N=C/CC; activation energy 76 ± 1 kcal/mol  ([1,3] hydrogen shift)
3. C/C=C/N=C=O.C=C=C1CS1; activation energy 84 ± 1 kcal/mol

CC=C=C(C)C(O)(F)NC
1. CC=C=C(C)C(=O)NC.F; activation energy 17 ± 1 kcal/mol  (loss of hydrogen fluoride)
2. CC=C=C(C)/C(O)=N/C.F; activation energy 29 ± 1 kcal/mol  (loss of hydrogen fluoride)
3. CC#CCC.CNC(=O)F; activation energy 43 ± 1 kcal/mol
4. CC=C=C(C)/C(F)=N/C.O; activation energy 63 ± 1 kcal/mol  (loss of water)
5. CC=C=CC.CNC(=O)F; activation energy 69 ± 1 kcal/mol

CC(F)(CO)CCl
1. C/C(=C/Cl)CO.F; activation energy 62 ± 1 kcal/mol  (loss of hydrogen fluoride)
2. C/C(=C\Cl)CO.F; activation energy 64 ± 1 kcal/mol  (loss of hydrogen fluoride)
3. C=C(CO)CCl.F; activation energy 64 ± 1 kcal/mol  (loss of hydrogen fluoride)
4. CC1(CCl)CO1.F; activation energy 65 ± 1 kcal/mol  (loss of hydrogen fluoride)
5. C/C(=C\O)CCl.F; activation energy 65 ± 1 kcal/mol  (loss of hydrogen fluoride)
6. CCC(F)(Cl)CO; activation energy 77 ± 1 kcal/mol
7. C=O.CC(F)CCl; activation energy 101 ± 1 kcal/mol  (loss of formaldehyde)

CCC1(C)CC(C)=NN1
1. CCC1(C)C=C(C)[N-][NH2+]1; activation energy 59 ± 1 kcal/mol  (hydrogen shift)
2. C=C(C)[N-]/[NH+]=C(/C)CC; activation energy 63 ± 1 kcal/mol  (ring opening)
3. CCC1(C)CC(C)=[NH+][N-]1; activation energy 69 ± 1 kcal/mol  ([1,2] hydrogen shift)
4. C/C=C(\C)C/C(C)=N\N; activation energy 74 ± 1 kcal/mol
5. C.CCC1=NN=C(C)C1; activation energy 83 ± 2 kcal/mol  (loss of methane)
6. CCC(C)/C=C(/C)N=N; activation energy 89 ± 1 kcal/mol
7. CC.CC1=NN=C(C)C1; activation energy 99 ± 1 kcal/mol  (loss of ethane)

CN1CCC(N)(S)N1
1. CN1CCC(N)=N1.S; activation energy 27 ± 1 kcal/mol  (loss of hydrogen sulfide)
2. CN1CCC([NH3+])([S-])N1; activation energy 29 ± 1 kcal/mol  ([1,3] hydrogen shift)
3. CN1CCC(N)([S-])[NH2+]1; activation energy 30 ± 1 kcal/mol  ([1,3] hydrogen shift)
4. CN1CCC(=N)N1.S; activation energy 31 ± 1 kcal/mol  (loss of hydrogen sulfide)
5. CN(N)CCC(N)=S; activation energy 32 ± 1 kcal/mol
6. CN(N)CCC(=N)S; activation energy 58 ± 1 kcal/mol
7. C=NCCC(N)(N)S; activation energy 75 ± 1 kcal/mol

C#CC(C)/C=N/CC
1. C=C1[C@H](C)[C@H]1/N=C/C; activation energy 51 ± 1 kcal/mol
2. C=C1[C@H](C)[C@H]1/N=C\C; activation energy 53 ± 1 kcal/mol

CC/C(C)=C(\O)P(C)S
1. CCC(C)C(O)=P(C)=S; activation energy 38 ± 1 kcal/mol  ([1,4] hydrogen shift)
2. CC/C(C)=C\O.CP=S; activation energy 55 ± 1 kcal/mol
3. C=C(CC)/C(O)=P/C.S; activation energy 62 ± 1 kcal/mol  (loss of hydrogen sulfide)
4. C.C=C(C)C(=O)P(C)S; activation energy 68 ± 1 kcal/mol  (loss of methane)
5. CCC(C)C(=O)P(C)S; activation energy 70 ± 1 kcal/mol
6. C.C=C(CC)/C(O)=P/S; activation energy 73 ± 1 kcal/mol  (loss of methane)

CC(C)C/C(F)=C/N
1. CC(C)CC(F)[C]N; activation energy 59 ± 1 kcal/mol  ([1,2] hydrogen shift)
2. CC(C)C=C=CN.F; activation energy 69 ± 1 kcal/mol  (loss of hydrogen fluoride)